Loss of methylamine: 5 computed examples (gas phase, electronic energies; products apart; closed-shell steps only; machine-learned potential, ±0.6 kcal/mol)

barrier, reaction energy in kcal/mol
CNN/C(F)=C(/N)O>>CN.N=C(F)C(N)=O  14.6  -38.6
CN[C@](N)(O)[C@H](C)Cl>>CC(Cl)C(N)=O.CN  33.5  -1.4
CN[C@]1(O)C[C@H](O)O1>>CN.O=C1CC(O)O1  36.0  3.3
CN[C@H](C)[C@H](C)CN>>C=CC(C)CN.CN  70.7  19.3
CNC(CO)CC[SiH3]>>CN.O/C=C/CC[SiH3]  74.9  17.7